Lowest calculated barriers found (electronic energies, gas phase; products apart; ±0.7 kcal/mol)

reactant: C[C@@H]1C(=C=C(O)Cl)N[C@H]1O
product: C[C@@H]1C(=C=C=O)N[C@H]1O.Cl
reaction energy: -5.1 kcal/mol
barrier: 18.7 kcal/mol

reactant: C[C@@H]1C(=C=C(O)Cl)N[C@H]1O
product: C[C@H](C#CC(=O)Cl)[C@@H](N)O
reaction energy: -19.6 kcal/mol
barrier: 31.2 kcal/mol

reactant: C[C@@H]1C(=C=C(O)Cl)N[C@H]1O
product: C[C@@H]1/C(=C\C(=O)Cl)N[C@H]1O
reaction energy: -41.0 kcal/mol
barrier: 34.8 kcal/mol

reactant: C[C@@H]1C(=C=C(O)Cl)N[C@H]1O
product: C/C=C(/C=C(\O)Cl)NC=O
reaction energy: -38.2 kcal/mol
barrier: 53.1 kcal/mol

reactant: C[C@@H]1C(=C=C(O)Cl)N[C@H]1O
product: CC1C=NC1=C=C(O)Cl.O
reaction energy: 22.4 kcal/mol
barrier: 64.4 kcal/mol